Calculated reactions (electronic energies, gas phase; relative to separate molecules; from a machine-learned potential)

Start: NNC(N)C(O)=S

| product | barrier (kcal/mol) | kind |
|---|---|---|
| NNC(N)C(=O)S | 35.5 ± 0.5 | [1,3] hydrogen shift |
| N/C=C(\O)[S-].N=[NH2+] | 51.5 ± 2.1 | dissociation |
| N[C@H]1NN[C@]1(O)S | 53.3 ± 0.5 |  |
| N[N-]C([NH3+])C(O)=S | 59.3 ± 0.5 | [1,3] hydrogen shift |
| N=CC(O)=S.NN | 64.0 ± 0.5 |  |
| NN/C(N)=C(/O)S | 64.8 ± 0.5 | [1,3] hydrogen shift |


Start: C=C1C(C#N)=CC2CN12

| product | barrier (kcal/mol) | kind |
|---|---|---|
| N#CC12C=CCN=C1C2 | 30.7 ± 0.7 | [3,3] sigmatropic shift |
| N#CC1=C2CN2CC=C1 | 37.7 ± 0.7 | [1,5] shift of a group |
| C=C1N=CC=CC1C#N | 55.8 ± 0.7 |  |
| C[C-]1C(C#N)=CC2C=[N+]12 | 79.9 ± 0.6 | [1,4] hydrogen shift |


Start: BrC1CC=CS1

| product | barrier (kcal/mol) | kind |
|---|---|---|
| Br.c1ccsc1 | 33.4 ± 0.4 | loss of hydrogen bromide |
| BrC1C=C[CH-][SH+]1 | 60.5 ± 0.4 | hydrogen shift |
| S=C[C@H]1C[C@H]1Br | 68.0 ± 2.0 | [1,3] shift of a group |
| S=C/C=C\CBr | 82.6 ± 0.5 |  |


Start: C#CC1=CN1.N=C=C(O)F

| product | barrier (kcal/mol) | kind |
|---|---|---|
| N=C(/C=C/C1=CN1)C(=O)F | 14.9 ± 0.7 | addition |
| C#C[C@]1([C@](O)(F)C=N)C=N1 | 24.5 ± 2.1 | addition |